Lowest calculated barriers found (electronic energies, gas phase; products apart; closed-shell steps only; from a machine-learned potential)

**CB(ON)C(O)/C(C)=C/O**
* C/C(=C\O)C(N)O.CB=O, ΔE = -39.5 ± 0.7 kcal/mol, Ea = 43.9 ± 2.1 kcal/mol
* CB1ON[C@](C)(CO)[C@H]1O, ΔE = -14.3 ± 0.7 kcal/mol, Ea = 65.0 ± 0.7 kcal/mol
* CBONC(O)/C(C)=C/O, ΔE = +3.6 ± 0.7 kcal/mol, Ea = 85.5 ± 0.7 kcal/mol